Calculated reactions and barriers (gas phase, electronic energies; products apart; closed-shell steps only; machine-learned potential)

CC[O:1][CH2:2][SiH:3](C=N)[CH2:4]C>>CC[O:1][SiH:3](C=N)[CH2:2][CH2:4]C
broken O1-C2, Si3-C4; formed O1-Si3, C2-C4
barrier 67 ± 1 kcal/mol, ΔE = -37 ± 1 kcal/mol

CC[SiH](C=N)C[O:3][CH2:2][CH3:1]>>CC[SiH](C=N)C[OH:3].[CH2:1]=[CH2:2]
broken C1-H4, C2-O3; formed O3-H4
barrier 71 ± 1 kcal/mol, ΔE = +16 ± 1 kcal/mol

CC1(C)NO[C@H:1]2C(=[S:2])C[C@@:3]12[CH3:4]>>CC1(C)NO[CH:1]=C([SH:2])C[C:3]1=[CH2:4]
broken C1-C3, C4-H5; formed S2-H5
barrier 37 ± 1 kcal/mol, ΔE = 0 ± 1 kcal/mol

CC1(C)NO[C@@H:1]2[C@@]1(C)[CH2:3][C:2]2=S>>CC1(C)NO[C@:1]2([CH:2]=S)[C@@]1(C)[CH2:3]2
broken C1-H4, C2-C3; formed C1-C3, C2-H4
barrier 59 ± 1 kcal/mol, ΔE = +2 ± 1 kcal/mol

CC1(C)[C@]2(C)CC(=[S:4])[C@@H:3]2[O:2][NH:1]1>>CC(C)(C1(C)CC([SH:4])=[CH:3]1)[N:1]=[O:2]
broken N1-H5, O2-C3; formed S4-H5
barrier 63 ± 1 kcal/mol, ΔE = +18 ± 1 kcal/mol

CN1C[CH2:1][O:2][NH:3]1>>CN1C[CH2:1][NH+:3]1[O-:2]
broken C1-O2; formed C1-N3
barrier 63 ± 2 kcal/mol, ΔE = +26 ± 1 kcal/mol

C=C(C)[C@H](O)[C@:1](N)([OH:2])[F:3]>>C=C(C)C(O)[C:1](N)=[O:2].[FH:3]
broken C1-F3, O2-H4; formed F3-H4
barrier 27 ± 1 kcal/mol, ΔE = -5 ± 1 kcal/mol

C=C(C)[C@H](O)[C@:1](F)([NH2:2])[OH:3]>>C=C(C)C(O)[C:1](F)=[O:3].[NH3:2]
broken C1-N2, O3-H4; formed N2-H4
barrier 36 ± 1 kcal/mol, ΔE = +6 ± 1 kcal/mol

C=C(C)[C@H](O)[C@@:1](O)([NH2:2])[F:3]>>C=C(C)C(O)[C:1](O)=[NH:2].[FH:3]
broken C1-F3, N2-H4; formed F3-H4
barrier 43 ± 1 kcal/mol, ΔE = +10 ± 1 kcal/mol

CC(=[CH2:1])[C@H:2](O)[C@@:3](N)(F)[OH:4]>>CC([CH3:1])=[CH:2]O.N[C:3](F)=[O:4]
broken C2-C3, O4-H5; formed C1-H5
barrier 45 ± 1 kcal/mol, ΔE = -4 ± 1 kcal/mol

C=C(C)[C@H](O)[C@:1](F)([NH2:2])[OH:3]>>C=C(C)C(O)[C:1](F)=[NH:2].[OH2:3]
broken C1-O3, N2-H4; formed O3-H4
barrier 64 ± 1 kcal/mol, ΔE = +16 ± 1 kcal/mol

O=N[C:3](Cl)([O:2]C#[N:1])[OH:4]>>C(=[NH:1])=[O:2].O=N[C:3](Cl)=[O:4]
broken O2-C3, O4-H5; formed N1-H5
barrier 22 ± 1 kcal/mol, ΔE = -20 ± 1 kcal/mol

O[C:3](Cl)(N=[O:4])[O:2]C#[N:1]>>O/[C:3](Cl)=N\[O:4][N:1]=C=[O:2]
broken O2-C3; formed N1-O4
barrier 26 ± 1 kcal/mol, ΔE = +6 ± 1 kcal/mol

O[C:3](Cl)(N=[O:4])[O:2]C#[N:1]>>O/[C:3](Cl)=N/[O:4][N:1]=C=[O:2]
broken O2-C3; formed N1-O4
barrier 33 ± 2 kcal/mol, ΔE = +9 ± 1 kcal/mol

N#CO[C:1](N=O)([OH:2])[Cl:3]>>N#CO[C:1](N=O)=[O:2].[ClH:3]
broken C1-Cl3, O2-H4; formed Cl3-H4
barrier 42 ± 1 kcal/mol, ΔE = +7 ± 2 kcal/mol

N#C[O:1][C:2](Cl)(N=O)[OH:3]>>N#C[OH:1].O=N[C:2](Cl)=[O:3]
broken O1-C2, O3-H4; formed O1-H4
barrier 42 ± 1 kcal/mol, ΔE = +4 ± 1 kcal/mol

O=[N:4][C:3](O)(Cl)O[C:2]#[N:1]>>O=[N:4]/[N:1]=[C:2]1/O[C:3]1(O)Cl
broken C3-N4; formed N1-N4, C2-C3
barrier 53 ± 1 kcal/mol, ΔE = +20 ± 1 kcal/mol

[CH-]1C23N[S+:1]2[CH:2]3[O:3][CH2:4]1>>C(C1([CH:2]=[O:3])N[S:1]1)=[CH2:4]
broken S1-C2, O3-C4
barrier 31 ± 1 kcal/mol, ΔE = -16 ± 1 kcal/mol

[CH-]1[C:1]23N[S+:2]2[CH:3]3O[CH2:4]1>>c1[c:1](N[SH:2])[cH:3]o[cH:4]1
broken C1-S2, S2-C3, C4-H5; formed S2-H5
barrier 46 ± 1 kcal/mol, ΔE = -33 ± 1 kcal/mol